[3,3] sigmatropic shift: 12 computed examples (gas phase, no zero-point energy; closed-shell steps only; machine-learned potential)

(reaction energy, barrier; kcal/mol)
C/C=C/C(C)(S)OC#N | C/C(S)=C/C(C)N=C=O | -25.7 ± 0.6 | 12.7 ± 0.6
CC(N)C#COC=C=S | C#CSC(=C=O)C(C)N | -36.1 ± 0.7 | 16.3 ± 0.6
C=CON/C(N)=C(\N)C=N | N=CC(N)(CC=O)C(=N)N | -52.0 ± 0.7 | 16.6 ± 0.7
C=CCN(O)C#CC | C=CCC(C)=C=NO | -20.3 ± 0.6 | 26.8 ± 0.6
C=C(C)OCC#CC | C=C=C(C)CC(C)=O | -20.5 ± 0.3 | 31.1 ± 0.3
C=C=NC(=C)C(=C)SC | C=C=C(CCC#N)SC | -16.9 ± 0.7 | 31.6 ± 0.6
C=C=C(C)N(C)C#N | CC#CCN=C=NC | +7.7 ± 0.6 | 41.4 ± 0.6
C=NC1(C)ONC1=C=N | C/C1=N/CNC#CNO1 | +12.0 ± 0.6 | 41.9 ± 0.6
C#CC(C)CC=C(N)N | C=CC(N)(N)C=C=CC | +6.6 ± 0.6 | 43.6 ± 0.6
C=COC(C)(C(C)=O)C(=O)O | C/C(OCC=O)=C(\C)C(=O)O | +3.5 ± 0.4 | 45.3 ± 0.5
C=C(SC(=S)S)/C(=N/N)OC | C=C=C(OC)N(N)SC(=S)S | +37.7 ± 0.8 | 53.2 ± 0.8
C=C(C)C(C)CC#N | C=C=NC/C(C)=C\C | +31.6 ± 0.6 | 53.9 ± 0.6